Isomers by computed energy, kcal/mol (electronic energies, gas phase; best shapes found)

C=C1CC(CC)=C1C < C=C=C(C)C(=C)CC < C=C1C/C1=C(\C)CC
0, 6 ± 1, 21 ± 1

Cn1sc(=N)c(N)c1O < C/N=C(\O)C1(N)SC1=N < C/N=C(O)/C(N)=C1/NS1 < CN1C(O)=C(N)C12NS2
0, 12 ± 1, 34 ± 1, 50 ± 1

C=N/N=C(\CP)C(=C)N < C=C(N)C1(CP)CN=N1 < C[C@]1(N)N2N=C[C@@]21CP < C=C([NH-])C1(CP)CN=[NH+]1
0, 13 ± 1, 30 ± 1, 63 ± 2

CC(C)(C)C#[N+]C(F)F < CC(C)(C)[N+]#CC(F)F < CC(C)(C)/N=C(\F)[CH+]F < CC(C)(C)/N=C\[C+](F)F
0, 6 ± 1, 47 ± 1, 50 ± 1